Isomers, calculated energies in eV (gas phase, no zero-point energy; best shapes found; machine-learned potential)

isomer,energy
CNCC([SiH3])C=C=CC=O,0.00
CNCC([SiH3])C=C=C=CO,0.78 ± 0.03
CNC[C@H]1[SiH2][C@@H]1C#CCO,0.99 ± 0.03

---

isomer,energy
CC/C=C/C(C)(C)CC,0.00
CCC/C(C)=C(\C)CC,0.01 ± 0.02
C=C(CC)C(C)CCC,0.09 ± 0.02
CCC[C@H]1C[C@]1(C)CC,0.28 ± 0.02

---

isomer,energy
CCON1C=NCC1=O,0.00
CCOn1cncc1O,0.43 ± 0.03
CCO/N=C/N=C\C=O,1.17 ± 0.03
CCON/C=N\C=C=O,1.52 ± 0.03

---

isomer,energy
COCOc1ccccc1,0.00
COCOC1=C=CC=CC1,3.10 ± 0.02
COCOC1=CC=C=CC1,3.34 ± 0.02